Calculated reactions (gas phase, electronic energies; closed-shell steps only; ±0.6 kcal/mol)

product, barrier (kcal/mol)

Reactions of CCC1(C)CNC1=N
C=C(C)CC.N=C=N	60.0
CCC1(C)CN=C1N	60.1
CCC(C)(C#N)CN	75.8
CCC(C)CNC#N	87.5

Reactions of C/C=C(C)/C=C/N=C(/C)N
C/C=C(\C)C/C=N\C(C)=N	38.3
C.C/C=C(C)/C=C/N=C=N	102.8

Reactions of CC=C=C1C[C@@H](CO)[C@@H](C)O1
C=CC(CO)CC(=O)/C=C/C	53.7
C=CC(CO)CC(O)=C=CC	67.3